Computed reactions, easiest found (gas phase, no zero-point energy; reactants and products apart; closed-shell steps only; machine-learned potential, ±0.8 kcal/mol)

reactant: C=CN(N)OC.CSC(=O)NN
product: C=CN(NC(O)(NN)SC)OC
reaction energy: 6.4 kcal/mol
barrier: 51.0 kcal/mol

---

reactant: CC(=N)OCF.FC1(CBr)NN1
product: CC(=N)N1NC1(F)CBr.OCF
reaction energy: 3.2 kcal/mol
barrier: 45.8 kcal/mol

reactant: CC(=N)OCF.FC1(CBr)NN1
product: C[C@@](N)(OCF)[C@H](Br)C1(F)NN1
reaction energy: -10.9 kcal/mol
barrier: 63.5 kcal/mol

---

reactant: CC1(O)C/C1=C\P
product: C=C(CP)C(C)=O
reaction energy: -34.9 kcal/mol
barrier: 23.6 kcal/mol

---

reactant: CCC(F)C=O.CNSC(F)=S
product: CC/C(F)=C\OC(F)(S)SNC
reaction energy: 4.9 kcal/mol
barrier: 38.3 kcal/mol

reactant: CCC(F)C=O.CNSC(F)=S
product: CC/C(F)=C\OSC(F)SNC
reaction energy: 17.5 kcal/mol
barrier: 46.7 kcal/mol

reactant: CCC(F)C=O.CNSC(F)=S
product: CCCF.CN(C=O)SC(F)=S
reaction energy: -10.1 kcal/mol
barrier: 73.3 kcal/mol